Computed reactions, easiest found (electronic energies, gas phase; products apart; closed-shell steps only; ±0.03 eV)

reaction, barrier, reaction energy (eV)
C#C/C(=C/SC)NCC>>C.C#C/C(C=S)=N\CC,2.62,+0.73
C#C/C(=C/SC)NCC>>C#C/C(N)=C/SC.C=C,3.44,+0.88